Calculated reactions, lowest barriers found (electronic energies, gas phase; relative to separate molecules; ±0.03 eV)

reaction, barrier, reaction energy (eV)
CCN=C=S.O=CO>>CCNC(=S)OC=O,0.83,-0.24
CCN=C=S.O=CO>>CC/N=C(/S)OC=O,1.14,0.32
CCN=C=S.O=CO>>CCN(C=O)C(O)=S,2.04,-0.62
CCN=C=S.O=CO>>CC/N=C(\O)SC=O,2.22,0.33
CCN=C=S.O=CO>>C/C=N\C(=S)C(O)O,2.56,0.55
FCCN=C=S.O=CO>>O=COC(=S)NCCF,1.82,-0.40
FCCN=C=S.O=CO>>O=CS/C(O)=N/CCF,2.01,0.22
FCCN=C=S.O=CO>>OC(O)C(=S)/N=C/CF,2.45,0.66
FCCN=C=S.O=CO>>OC(O)C(=S)/N=C\CF,2.54,0.73
FCCN=C=S.O=CO>>OCOC(=S)/N=C\CF,2.62,0.77
FCCN=C=S.O=CO>>O=COS/C=N/CCF,3.13,0.85